Computed barriers and reaction energies (electronic energies, gas phase; reactants and products apart; from a machine-learned potential)

reactant: CNC(=S)C([OH:1])=[S:2]
product: CNC(=S)C(=[O:1])[SH:2]
bonds: broken O1-H3; formed S2-H3
barrier: 161 ± 2 kJ/mol
reaction energy: -1 ± 2 kJ/mol

reactant: C[NH:1]C(C(O)=S)=[S:2]
product: C/[N:1]=C(\C(O)=S)[SH:2]
bonds: broken N1-H3; formed S2-H3
barrier: 205 ± 2 kJ/mol
reaction energy: +96 ± 2 kJ/mol

reactant: C[NH:1]C(=[S:2])[C:3](O)=[S:4]
product: C/[N:1]=C1\[S:2][C:3]1(O)[SH:4]
bonds: broken N1-H5; formed S2-C3, S4-H5
barrier: 216 ± 2 kJ/mol
reaction energy: +166 ± 2 kJ/mol

reactant: C1=[C:1]([OH:3])[CH2:2]1.[FH:4]
product: C(=[C:1]=[O:3])[CH3:2].[FH:4]
bonds: broken C1-C2, O3-H5, F4-H6; formed C2-H6, H5-F4
barrier: 87 ± 2 kJ/mol
reaction energy: -179 ± 1 kJ/mol

reactant: OC1=[CH:1][CH2:2]1.[FH:3]
product: OC([CH2:1][F:3])=[CH2:2]
bonds: broken C1-C2, F3-H4; formed C1-F3, C1-H4
barrier: 130 ± 2 kJ/mol
reaction energy: -197 ± 2 kJ/mol

reactant: O[C:2]1=[CH:1]C1.[FH:3]
product: O[C:2]1([F:3])C[CH2:1]1
bonds: broken F3-H4; formed C1-H4, C2-F3
barrier: 133 ± 1 kJ/mol
reaction energy: -174 ± 1 kJ/mol

reactant: O[C:2]1=[CH:1]C1.[FH:3]
product: O[C@@H:2]1C[C@H:1]1[F:3]
bonds: broken F3-H4; formed C1-F3, C2-H4
barrier: 210 ± 2 kJ/mol
reaction energy: -137 ± 1 kJ/mol

reactant: OC1=[CH:1][CH2:2]1.[FH:3]
product: O/C(=[CH:1]/[F:3])[CH3:2]
bonds: broken C1-C2, F3-H4; formed C1-F3, C2-H4
barrier: 223 ± 2 kJ/mol
reaction energy: -190 ± 2 kJ/mol

reactant: CN=[C:1]=[C:2](F)Cl.O=NCCO[PH2:3]
product: C/N=[C:1](/[CH:2](F)Cl)[PH:3]OCCN=O
bonds: broken P3-H4; formed C1-P3, C2-H4
barrier: 196 ± 4 kJ/mol
reaction energy: -191 ± 4 kJ/mol